Isomers by computed energy, kcal/mol (electronic energies, gas phase; best shapes found; from a machine-learned potential, ±0.6 kcal/mol)

| isomer | energy |
|---|---|
| C/C=C(/CC)[SiH](S)Br | 0.0 |
| CC[C@@H](Br)[C@H](C)[SiH]=S | 27.0 |
| CC[C@]1(Br)CC[Si@H]1S | 27.8 |
| CCC1(CC)[Br+][SiH]1[S-] | 28.6 |
| C=CC(Br)(CC)[SiH2]S | 35.8 |
| CC[C@@]1(Br)[C@H](C)[Si@H]1S | 46.2 |

| isomer | energy |
|---|---|
| CCC1=NCCC(Cl)=N1 | 0.0 |
| CCC1=NCC/C1=N\Cl | 19.2 |
| C/C=C1\NCC\C1=N/Cl | 27.2 |
| CCC1=C(NCl)CC=N1 | 32.1 |
| C/C=N\C(=C=NCl)CC | 56.7 |

| isomer | energy |
|---|---|
| O=C1S/C1=C(/Cl)Br | 0.0 |
| O=C=C1SC1(Cl)Br | 13.0 |
| O=C(Cl)C1=C(Br)S1 | 15.6 |
| O=C(Br)C1=C(Cl)S1 | 16.0 |
| [O-]C#C/[S+]=C(\Cl)Br | 26.0 |

| isomer | energy |
|---|---|
| CC1=NC(N)(N)CC(C)O1 | 0.0 |
| C/C=C/C(N)(N)NC(C)=O | 2.2 |
| C=C1NC(N)(N)C(CC)O1 | 12.3 |
| C=C(O)NC(N)(N)/C=C/C | 28.6 |
| C/C=C/C(N)([NH3+])/N=C(/C)[O-] | 35.2 |

| isomer | energy |
|---|---|
| CC1=CP(C)C1(C)Cl | 0.0 |
| C/P=C\C(C)=C(/C)Cl | 5.6 |
| C=PC/C(C)=C(\C)Cl | 9.6 |
| CC1=CC1(C)P(C)Cl | 16.0 |
| C=P1=C[C@@H](C)[C@]1(C)Cl | 44.6 |

| isomer | energy |
|---|---|
| CN(C)C(CO)CO | 0.0 |
| CNC(CO)COC | 2.5 |
| C[NH+](C)C([CH-]O)CO | 65.3 |